Computed reactions, easiest found (electronic energies, gas phase; reactants and products apart; ±0.8 kcal/mol)

Reactions of C=[N+]=[N-].O=C=Cc1ccccc1

| product | barrier (kcal/mol) | reaction energy (kcal/mol) | kind |
|---|---|---|---|
| N#N.O=C1CC1c1ccccc1 | 7.3 | -49.2 |  |
| O=C=CC1=CC=C[C@H]2N=NC[C@@H]12 | 24.7 | -6.2 | [3+2] cycloaddition |
| O=C=CC1=CC=C[C@H]2CN=N[C@@H]12 | 24.8 | -6.4 | [3+2] cycloaddition |
| O=C1N=NCC1c1ccccc1 | 25.9 | -38.4 | [3+2] cycloaddition |
| O=C=CC1=C[C@H]2N=NC[C@H]2C=C1 | 26.5 | -4.5 | [3+2] cycloaddition |
| O=C=CC1=C[C@H]2CN=N[C@H]2C=C1 | 26.9 | -4.2 | [3+2] cycloaddition |
| O=C=C[C@]12C=CC=C[C@H]1N=NC2 | 30.6 | 0.4 | [3+2] cycloaddition |
| C=N/N=C\c1ccccc1.[C-]#[O+] | 34.5 | -19.6 | substitution at carbon |